Easiest reactions found, calculated (gas phase, no zero-point energy; closed-shell steps only; ±0.9 kcal/mol)

CC#Cc1ccnc(OC(C)=O)n1
  CC#CC1(OC(C)=O)C=CN=C=N1   activation energy 94.8 kcal/mol, ΔE +69.5 kcal/mol  ([3,3] sigmatropic shift)